Lowest calculated barriers found (electronic energies, gas phase; products apart; closed-shell steps only; from a machine-learned potential)

# COC(F)c1ccccc1

| product | barrier (kJ/mol) | reaction energy (kJ/mol) | kind |
|---|---|---|---|
| C=O.F/C=C1/C=CC=CC1 | 301 ± 3 | 200 ± 3 | loss of formaldehyde |
| C.O=C(F)c1ccccc1 | 429 ± 3 | -61 ± 3 | loss of methane |


# CN(C)C(CN)c1ccccc1

| product | barrier (kJ/mol) | reaction energy (kJ/mol) | kind |
|---|---|---|---|
| C=NC.NC/C=C1/C=CC=CC1 | 315 ± 4 | 189 ± 4 |  |


# C=CC(c1ccccc1)S(C)(=O)=O

| product | barrier (kJ/mol) | reaction energy (kJ/mol) | kind |
|---|---|---|---|
| C=CC(c1ccccc1)S(=C)(=O)O | 268 ± 4 | 197 ± 4 | [1,3] hydrogen shift |
| C=S1(=O)OCCC1c1ccccc1 | 333 ± 9 | 154 ± 4 |  |
| C=C[C@@H]1C2=CCC=C[C@H]2CS1(=O)=O | 386 ± 4 | 81 ± 4 |  |
| C[SH]1(=O)OCC=C1c1ccccc1 | 443 ± 4 | 251 ± 4 |  |
| C=CC1C2C=CC=CC2OS1(=C)=O | 444 ± 4 | 300 ± 4 |  |


# CC(C)(C)Cc1ccccc1

| product | barrier (kJ/mol) | reaction energy (kJ/mol) | kind |
|---|---|---|---|
| C=C(C)C.C=C1C=CC=CC1 | 320 ± 2 | 231 ± 2 |  |
| CC1(C)CC2=CCC=CC2C1 | 421 ± 2 | 88 ± 2 |  |
| C=C(C)C.Cc1ccccc1 | 429 ± 2 | 97 ± 2 |  |
| CC(C)(C)CC1=C=CC=CC1 | 456 ± 2 | 317 ± 2 | [1,5] hydrogen shift |
| CC1(C)C[C@@H]2C=CC=C[C@H]2C1 | 523 ± 2 | 100 ± 2 |  |